Loss of dimethylamine: 4 computed examples (gas phase, no zero-point energy; products apart; closed-shell steps only; ±2 kJ/mol)

(barrier, reaction energy; kJ/mol)
CCSC(O)(Cl)N(C)C | CCSC(=O)Cl.CNC | 145 | +6
C=NC(O)CNC | C=NC=O.CNC | 395 | +67
CN(C)CCS | C=CS.CNC | 260 | +89
CC(NCCl)N(C)C | C=CNCCl.CNC | 311 | +95